Calculated barriers (gas phase, no zero-point energy; relative to separate molecules)

product, barrier (kcal/mol)

From CC(F)/C=C\N.N=C1COCO1
CC(F)/C=C\NC(=N)COCO	40.5 ± 0.8
C[C@@H](F)/C=C\N[C@]1(N)COCO1	46.9 ± 0.9  (addition)
C[C@@H](F)[C@@H]1COCC(=N)O[C@@H]1N	52.1 ± 0.8
From C=C(C)/C(C)=N\C(F)=S
C=C(C)C1(C)N=C(F)S1	26.8 ± 0.7  (ring closure (ring of 4))
C/C(CF)=C(\C)N=C=S	41.4 ± 0.6  ([1,5] shift of a group)
CC1=CC1(C)/N=C(/F)S	56.0 ± 0.7
From OC1OC(C=S)=C1S
OC1O/C(=C/S)C1=S	5.2 ± 0.6  ([1,5] hydrogen shift)
O=C(C=S)/C(S)=C/O	16.8 ± 0.6  (ring opening)
O=C/C(S)=C(\O)C=S	42.9 ± 0.6
From COC(C)(C)C(O)(F)F
COC(C)(C)C(=O)F.F	45.9 ± 0.6  (loss of hydrogen fluoride)
C=C(C)C(O)(F)F.CO	67.2 ± 0.6  (loss of methanol)
COC(F)(F)C(C)(C)O	75.6 ± 0.6
C=O.CC(C)C(O)(F)F	85.8 ± 2.1  (loss of formaldehyde)
COC(C)C.O=C(F)F	89.4 ± 0.6
CC1(C)OCC1(F)F.O	113.0 ± 0.6  (loss of water)
COC1(C)CC1(F)F.O	118.8 ± 0.7  (loss of water)
COC(C)(O)C(C)(F)F	121.9 ± 0.7
From CSNC(C)(O)/C(C)=C(/O)P
CS/N=C(C)/C(C)=C(/O)P.O	52.2 ± 0.8  (loss of water)
CSNC(C)(O)C(C)=C=P.O	57.4 ± 0.8  (loss of water)
CSNC1(C)O[PH2]=C(O)C1C	60.9 ± 0.8
C.CSN/C(O)=C(/C)C(O)=P	70.3 ± 0.8  (loss of methane)
C.CSNC(=O)/C(C)=C(/O)P	81.2 ± 0.8  (loss of methane)
From C=C1CPSS1.NC#CCON
N=C=C(CON)CC1CPSS1	22.6 ± 0.8  (addition)
CC1(C(=C=N)CON)CPSS1	27.5 ± 0.8  (addition)
CC1(C(N)=C=CON)CPSS1	31.9 ± 0.9  (addition)
From CC(=O)/[NH+]=C/c1ccc(C(F)(F)F)cc1
CC(=[OH+])/N=C/c1ccc(C(F)(F)F)cc1	40.2 ± 1.1  ([1,3] hydrogen shift)
From CO/C=C/SOC
C=O.COCC=S	39.5 ± 0.5  (loss of formaldehyde)
COC(C=S)OC	48.0 ± 0.5  ([1,3] shift of a group)
From CC(=N)/C=C\F.CN1ONC1=S
CN1ON=C1SC(C)(N)/C=C\F	-0.8 ± 0.8  (addition)
C=C(/C=C\F)NC1(S)NON1C	37.6 ± 0.9  (addition)
From C[C@@H](Cl)[C@@](O)(F)S
CC(Cl)C(O)=S.F	39.4 ± 0.5  (loss of hydrogen fluoride)
CC(Cl)C(=O)S.F	40.8 ± 0.5  (loss of hydrogen fluoride)
CC(Cl)C(F)=S.O	42.1 ± 0.5  (loss of water)
CC(Cl)C(=O)F.S	45.4 ± 0.5  (loss of hydrogen sulfide)
C/C(Cl)=C(\O)S.F	58.7 ± 0.5  (loss of hydrogen fluoride)
C=CC(O)(F)S.Cl	63.8 ± 0.5  (loss of hydrogen chloride)
C/C(Cl)=C(/O)F.S	70.1 ± 0.5  (loss of hydrogen sulfide)
From C/N=c1/ncos1.NSC(F)=C=S
C/N=C(/N=C\OS)NSC(F)=C=S	40.0 ± 0.9
From ClCSN1C[SiH2]C1
C1NC[SiH2]1.S=CCl	50.0 ± 0.5
ClCS[NH+]1C[SiH-]C1	59.7 ± 0.5  (hydrogen shift)
C=NC[SiH2]SCCl	62.0 ± 2.1